Lowest calculated barriers found (gas phase, no zero-point energy; products apart; closed-shell steps only; from a machine-learned potential)

From BC(CC=C)N(C)C
→ [BH3-]C(CC=C)=[N+](C)C: barrier 56 ± 2 kJ/mol   ΔE = -13 ± 2 kJ/mol
→ BC[C@@H]1C[C@@H]1N(C)C: barrier 67 ± 2 kJ/mol   ΔE = 4 ± 2 kJ/mol
→ [BH3-]C1=[N+](C)CC(C)C1: barrier 380 ± 3 kJ/mol   ΔE = -122 ± 2 kJ/mol
→ BC1CCCCN1C: barrier 413 ± 2 kJ/mol   ΔE = -102 ± 2 kJ/mol

From CCC1(C)SCCS1
→ C=C(CC)SCCS: barrier 256 ± 3 kJ/mol   ΔE = 76 ± 2 kJ/mol
→ C/C=C(\C)SCCS: barrier 287 ± 2 kJ/mol   ΔE = 73 ± 2 kJ/mol
→ C/C=C(/C)SCCS: barrier 291 ± 2 kJ/mol   ΔE = 72 ± 2 kJ/mol
→ CC/C(C)=[S+]\CC[S-]: barrier 300 ± 9 kJ/mol   ΔE = 271 ± 9 kJ/mol
→ C=CSC(C)(S)CC: barrier 320 ± 2 kJ/mol   ΔE = 82 ± 2 kJ/mol
→ C=CS.CCC(C)=S: barrier 340 ± 2 kJ/mol   ΔE = 157 ± 2 kJ/mol
→ CCC1CSCCS1: barrier 369 ± 2 kJ/mol   ΔE = 0 ± 2 kJ/mol
→ CC1(C)CSCCS1: barrier 380 ± 2 kJ/mol   ΔE = -9 ± 2 kJ/mol
→ CC1(SCCS)CC1: barrier 380 ± 9 kJ/mol   ΔE = 109 ± 2 kJ/mol